Calculated relative energies of isomers, kcal/mol (electronic energies, gas phase; best shapes found; from a machine-learned potential, ±0.6 kcal/mol)

| isomer | energy |
|---|---|
| C=CC(=S)[C@@H](F)[C@H](C)S | 0.0 |
| C=C=C(S)[C@@H](F)[C@H](C)S | 14.7 |
| C=C[C-]1[SH+]SC(C)C1F | 27.2 |

---

| isomer | energy |
|---|---|
| F[C@@H]1CO[C@@H](S)C1 | 0.0 |
| CC(F)COC=S | 3.3 |
| OCC(F)CC=S | 10.1 |